Isomers, calculated energies in kJ/mol (electronic energies, gas phase; best shapes found; ±3 kJ/mol)

CC(C)C(=C=S)C=N < CC(C)NC=C=C=S < CC(C)SC#CC=N
0, 33, 70

C=C[C@@]1(F)SCC[C@@H]1O < F[C@@]12CCO[C@H]1CCS2 < C/C=C(\F)SCCC=O < C/C=C(/F)SCCC=O < C=CC(F)(C=O)SCC < C=C[C@H](O)[C@](F)(S)C=C < C[C@@H]1O[C@H]2CCS[C@]12F
0, 1, 46, 48, 62, 87, 137

Cc1ocnc1NCO < CC1=C(NC=O)NCO1 < C=C1OCN=C1NCO < C=NC1=NCOC1(C)O < CC12OCN=C1NCO2 < C=C1OCN/C1=N/CO
0, 31, 35, 61, 64, 94

C[C@@H]1CCC(Cl)=N[C@H]1O < CC(C=O)CCC(=N)Cl < CCCC/C(Cl)=N\C=O < C=CCCC(Cl)/N=C\O
0, 40, 44, 83

C[C@@H]1CC[C@](C)(F)C1=O < CC1=C(O)C(C)(F)CC1 < C=C(F)CCC(C)C=O < C[C@@H]1C[C@H]2[C@]1(O)[C@@]2(C)F
0, 22, 96, 176

C[C@@H]1CCO[C@@](Cl)(CN)O1 < C[C@@H]1CCO[C@]1(CN)OCl < C=C[C@@H](C)[C@@](O)(CN)OCl < CC(CCO)/C(=C\N)OCl
0, 159, 195, 235